Calculated start, saddle point and product (electronic energies, gas phase; ±3 kJ/mol)

CC(=O)[C@H]1C2=C[C@@H]21 → CC(=O)C=C1C=C1 (ring opening)

13
reactant, positions in Å
C 1.67 -0.95 1.03
C 0.31 -0.33 0.94
O -0.50 -0.38 1.84
C -0.03 0.35 -0.36
C -0.86 -0.49 -1.41
C -1.63 0.56 -1.81
C -1.34 1.01 -0.50
H 1.82 -1.63 0.19
H 2.43 -0.17 0.95
H 1.78 -1.48 1.97
H 0.80 0.82 -0.87
H -2.40 0.74 -2.55
H -2.04 1.06 0.32

13
transition state, 152 kJ/mol above the reactant
C 1.71 -0.79 1.28
C 0.28 -0.89 0.83
O -0.53 -1.59 1.39
C -0.09 -0.08 -0.37
C -1.27 -0.24 -1.05
C -1.77 0.77 -1.83
C -1.27 1.68 -0.95
H 2.36 -1.20 0.51
H 2.00 0.26 1.41
H 1.85 -1.34 2.20
H 0.67 0.57 -0.80
H -2.24 0.80 -2.80
H -1.63 1.93 0.04

13
product, -117 kJ/mol relative to the reactant
C 1.52 -1.36 1.28
C 0.32 -0.89 0.50
O -0.63 -1.63 0.30
C 0.36 0.49 0.01
C -0.67 0.95 -0.72
C -1.94 0.72 -1.31
C -1.39 1.92 -1.47
H 2.41 -1.31 0.64
H 1.70 -0.70 2.13
H 1.37 -2.37 1.63
H 1.21 1.12 0.23
H -2.75 0.04 -1.49
H -1.45 2.91 -1.88

Bond lengths, start to saddle to product (Å; atoms in order): C4–C7 1.47, 2.20, 2.70


C#C[C@@H](O)C(=C=C)[C@H](C)N → C#CC(O)C#CC.CC=N

21
reactant, positions in Å
C 1.84 -2.46 0.94
C 1.26 -1.43 1.19
C 0.59 -0.16 1.48
O 1.45 0.72 2.18
C 0.01 0.45 0.21
C 0.75 1.27 -0.50
C 1.53 2.10 -1.14
C -1.42 0.11 -0.16
C -1.59 -1.38 -0.43
N -1.96 0.85 -1.29
H 2.36 -3.36 0.73
H -0.24 -0.35 2.17
H 2.14 0.99 1.57
H 2.18 1.76 -1.94
H 1.52 3.16 -0.91
H -2.03 0.37 0.71
H -0.99 -1.67 -1.29
H -2.64 -1.59 -0.64
H -1.27 -1.98 0.42
H -1.43 0.62 -2.13
H -1.84 1.85 -1.15

21
transition state, 209 kJ/mol above the reactant
C 1.89 -2.55 1.44
C 1.33 -1.49 1.58
C 0.64 -0.20 1.75
O 1.33 0.64 2.66
C 0.43 0.45 0.43
C 0.94 1.07 -0.53
C 0.79 1.70 -1.75
C -1.54 0.23 -0.35
C -1.44 -1.22 -0.72
N -1.73 1.10 -1.34
H 2.39 -3.48 1.33
H -0.32 -0.39 2.22
H 2.15 0.90 2.24
H 1.25 1.23 -2.61
H 0.86 2.79 -1.75
H -1.92 0.48 0.64
H -0.80 -1.34 -1.59
H -2.43 -1.59 -0.97
H -1.04 -1.83 0.09
H -0.55 1.40 -1.81
H -2.01 2.00 -0.97

21
product, 62 kJ/mol relative to the reactant
C 0.34 -2.18 2.15
C 0.56 -1.00 2.20
C 0.86 0.44 2.24
O 2.08 0.71 2.91
C 0.82 1.01 0.88
C 0.82 1.45 -0.24
C 0.77 1.97 -1.60
C -1.79 -0.60 -0.96
C -0.73 -1.50 -1.48
N -2.27 0.35 -1.67
H 0.14 -3.23 2.12
H 0.09 0.93 2.85
H 2.79 0.38 2.36
H 1.56 1.52 -2.21
H 0.91 3.05 -1.61
H -2.13 -0.78 0.07
H -0.45 -1.20 -2.49
H -1.10 -2.53 -1.50
H 0.14 -1.47 -0.82
H -0.19 1.73 -2.05
H -2.98 0.86 -1.15

Bond lengths, start to saddle to product (Å; atoms in order): C5–C8 1.52, 2.13, 3.57; N10–H20 1.01, 1.30, 2.52; C7–H20 3.46, 1.38, 1.09


CC1=C([SiH3])[C@@H](C)C[C@@H]1O → CC1=CCC(C)=C1[SiH3].O (loss of water)

23
reactant, positions in Å
C 2.23 -0.60 -1.00
C 0.89 -0.07 -0.61
C 0.07 -0.48 0.37
Si 0.33 -1.88 1.56
C -1.22 0.32 0.36
C -1.69 0.78 1.74
C -0.89 1.50 -0.57
C 0.25 1.02 -1.45
O -0.31 0.48 -2.65
H 2.58 -1.39 -0.35
H 2.21 -1.00 -2.02
H 2.97 0.21 -1.00
H 0.40 -1.39 2.95
H 1.56 -2.63 1.26
H -0.83 -2.80 1.47
H -2.01 -0.30 -0.08
H -1.97 -0.07 2.37
H -2.56 1.43 1.65
H -0.89 1.33 2.25
H -0.55 2.34 0.04
H -1.74 1.83 -1.17
H 0.95 1.82 -1.70
H 0.40 0.08 -3.16

23
transition state, 273 kJ/mol above the reactant
C 2.36 -0.53 -1.07
C 1.12 0.14 -0.56
C 0.25 -0.29 0.45
Si 0.47 -1.72 1.63
C -0.97 0.47 0.37
C -1.98 0.49 1.49
C -0.58 1.76 -0.35
C 0.47 1.20 -1.23
O -1.15 0.14 -2.17
H 2.73 -1.26 -0.36
H 2.16 -1.05 -2.01
H 3.15 0.19 -1.26
H 0.47 -1.21 3.01
H 1.74 -2.43 1.38
H -0.65 -2.66 1.48
H -1.32 0.01 -0.79
H -2.22 -0.52 1.83
H -2.91 0.95 1.16
H -1.63 1.05 2.36
H -0.13 2.45 0.37
H -1.39 2.25 -0.89
H 0.83 1.68 -2.12
H -0.65 -0.63 -2.46

23
product, 10 kJ/mol relative to the reactant
C 2.52 -0.49 -0.91
C 1.31 0.27 -0.48
C 0.30 -0.25 0.49
Si 0.33 -1.90 1.36
C -0.66 0.69 0.65
C -1.89 0.63 1.49
C -0.34 1.89 -0.20
C 0.93 1.50 -0.88
O -2.13 -0.40 -1.93
H 3.18 -0.68 -0.07
H 2.25 -1.46 -1.33
H 3.07 0.07 -1.66
H 0.38 -1.72 2.82
H 1.52 -2.67 0.94
H -0.88 -2.68 1.03
H -1.39 -0.47 -1.31
H -1.97 -0.33 2.01
H -2.78 0.76 0.88
H -1.89 1.42 2.24
H -0.24 2.79 0.40
H -1.15 2.08 -0.92
H 1.46 2.12 -1.58
H -1.77 -0.68 -2.77

Changing bonds at start, saddle and product (Å; atoms numbered as listed): C5–H16 1.09, 1.30, 2.40; C8–O9 1.43, 2.15, 3.75; O9–H16 3.18, 1.39, 0.96